Loss of formaldehyde, calculated (gas phase, electronic energies; products apart; closed-shell steps only; machine-learned potential)

(barrier, reaction energy; kcal/mol)
- CCOCNCOC → C=O.CCNCOC: 75.9 ± 0.6, +14.3 ± 0.6
- C=CCCCO → C=CCC.C=O: 93.7 ± 0.3, +18.8 ± 0.2
- CSCCO → C=O.CSC: 93.5 ± 0.4, +20.5 ± 0.3
- N/C=C(Br)\C=C\OCO → C=O.N/C=C(Br)\C=C\O: 48.7 ± 0.6, +14.6 ± 0.6